Substituent effects on [R]c1ccc(C#N)[nH]1 ([1,5] hydrogen shift), calculated (gas phase, no zero-point energy; closed-shell steps only; lowest routes found; ±0.6 kcal/mol)

R = aminomethyl: N#Cc1ccc(CN)[nH]1 → N#CC1C=CC(CN)=N1

R,barrier relative to R = H / kcal/mol,reaction energy / kcal/mol
fluoro,-3.6,+12.1
trifluoromethoxy,-2.5,+12.5
chloromethyl,-0.4,+19.8
tert-butyl,-0.3,+18.6
H,0.0,+21.6
aminomethyl,+1.6,+20.4
(R = H: 53.8 kcal/mol)